Calculated reactions (electronic energies, gas phase; relative to the pair in contact; closed-shell steps only; machine-learned potential)

C#C[CH2:1]C#C.CC(=O)[O-:2] → C#C[CH-:1]C#C.CC(=O)[OH:2] (hydrogen transfer between molecules): broken C1-H3; formed H3-O2; barrier 6.9 ± 0.4 kcal/mol

C#CCC#[CH:1].CC(=O)[O-:2] → C#CC/[C-]=[CH:1]\[O:2]C(C)=O (addition): formed C1-O2; barrier 25.2 ± 0.4 kcal/mol

C#CC[C:1]#C.CC(=O)[O-:2] → C#CC[C:1](=[CH-])[O:2]C(C)=O (addition): formed C1-O2; barrier 26.0 ± 0.4 kcal/mol

C#C[CH2:1][C:2]#C.CC(=O)[O-:3] → C#C[CH2:1][O:3]C(C)=O.C#[C-:2] (substitution at carbon): broken C1-C2; formed C1-O3; barrier 60.0 ± 0.4 kcal/mol

C#C[CH2:1]C#[CH:2].C[C:3]([O-])=[O:4] → C#C[CH:1]=C=[CH:2][O-:4].C[CH:3]=O (exchange): broken C1-H5, C3-O4; formed C2-O4, H5-C3; barrier 60.5 ± 0.5 kcal/mol

C#Cc1c[cH:1][n:2][cH:3]c1.[Br-] → C#CC1=C[C:1](=[NH:2])[CH:3]=C1.[Br-] (exchange): broken C1-H4, N2-C3; formed C1-C3, N2-H4; barrier 116.9 ± 0.6 kcal/mol

C#CC#[CH:1].[BH4-:2] → [BH3:2].[CH-]=C=C=[CH2:1] (hydrogen transfer between molecules): broken B2-H3; formed C1-H3; barrier 19.4 ± 0.3 kcal/mol

C#CC#[CH:1].[BH4-:2] → C#C[C-]=[CH2:1].[BH3:2] (hydrogen transfer between molecules): broken B2-H3; formed C1-H3; barrier 19.5 ± 0.4 kcal/mol

C#C[C:1]#C.[BH4-:2] → C#C[CH:1]=[CH-].[BH3:2] (hydrogen transfer between molecules): broken B2-H3; formed C1-H3; barrier 27.8 ± 0.4 kcal/mol

C=C[O-:2].Fc1ccc(C#[CH:1])cc1 → C=C[OH:2].Fc1ccc(C#[C-:1])cc1 (hydrogen transfer between molecules): broken C1-H3; formed H3-O2; barrier 4.3 ± 0.8 kcal/mol

C=C[O-:2].Fc1ccc(C#[CH:1])cc1 → C=C[O:2]/[CH:1]=[C-]\c1ccc(F)cc1 (addition): formed C1-O2; barrier 17.8 ± 0.8 kcal/mol

C#[C:1]c1ccc(F)cc1.C=C[O-:2] → [CH-]=[C:1](c1ccc(F)cc1)[O:2]C=C (addition): formed C1-O2; barrier 18.9 ± 0.8 kcal/mol

C#C[c:1]1ccc(F)cc1.[O-]C=[CH2:2] → C#C[C:1]1([CH2:2]C=O)C=C[C-](F)C=C1 (addition): formed C1-C2; barrier 30.2 ± 0.9 kcal/mol

C#C[B:1](O)[OH:2].C[C:3]#[O+:4] → C#C[B:1](O)/[O+:4]=[C:3](/C)[OH:2] (two become one): broken B1-O2; formed B1-O4, O2-C3; barrier 20.5 ± 0.6 kcal/mol

C[C:4]#[O+:5].OB([C:1]#[CH:2])[OH:3] → C[C:4](/[CH:2]=[C:1]1/B(O)[O:3]1)=[OH+:5] (two become one): broken O3-H6; formed C1-O3, C2-C4, H6-O5; barrier 27.7 ± 0.6 kcal/mol

C#CB(O)[OH:1].[O+]#C[CH3:2] → C#CB(O)[OH2+:1].O=C=[CH2:2] (hydrogen transfer between molecules): broken C2-H3; formed O1-H3; barrier 31.8 ± 0.6 kcal/mol

C#CB(O)[OH:1].C[C:2]#[O+:3] → C#CB(O)[O:1][C:2](C)=[OH+:3] (addition): broken O1-H4; formed O1-C2, H4-O3; barrier 33.7 ± 0.6 kcal/mol

C([CH3:3])#[O+:4].OB(O)[C:1]#[CH:2] → OB(O)[C:1](=[CH2:2])[O+:4]=C=[CH2:3] (addition): broken C3-H5; formed C1-O4, C2-H5; barrier 40.4 ± 0.6 kcal/mol

OB(O)[C:1]#[CH:2].[O+]#C[CH3:3] → [O+]#C[CH2:3]/[CH:2]=[CH:1]/B(O)O (addition): broken C3-H4; formed C1-H4, C2-C3; barrier 52.3 ± 0.6 kcal/mol

C=CC#[CH:1].N#C[CH2-:2] → C=CC#[C-:1].N#C[CH3:2] (hydrogen transfer between molecules): broken C1-H3; formed H3-C2; barrier 5.0 ± 0.5 kcal/mol

C=CC#[CH:1].N#C[CH2-:2] → C=C/[C-]=[CH:1]\[CH2:2]C#N (addition): formed C1-C2; barrier 11.4 ± 0.5 kcal/mol

C#[C:1]C=C.N#C[CH2-:2] → [CH-]=[C:1](C=C)[CH2:2]C#N (addition): formed C1-C2; barrier 13.5 ± 0.5 kcal/mol

C#C[CH:1]=C.N#C[CH2-:2] → C#C[C-:1]=C.N#C[CH3:2] (hydrogen transfer between molecules): broken C1-H3; formed H3-C2; barrier 14.3 ± 0.5 kcal/mol

C#CC=[CH2:1].N#C[CH2-:2] → C#CC=[CH-:1].N#C[CH3:2] (hydrogen transfer between molecules): broken C1-H3; formed H3-C2; barrier 20.6 ± 0.5 kcal/mol

C=CC#[CH:1].[CH2-]C#[N:2] → C=C=[N:2]/[CH:1]=[C-]\C=C (addition): formed C1-N2; barrier 22.8 ± 0.5 kcal/mol